Calculated reactions, lowest barriers found (electronic energies, gas phase; products apart; from a machine-learned potential)

Start: [O-]/C=C(/F)C#CC1=C=[N+]=CC1

| product | barrier (kcal/mol) | reaction energy (kcal/mol) |
|---|---|---|
| O=CC(F)=C=C1C2=C1N=CC2 | 18.3 ± 2.1 | 0.7 ± 2.1 |
| [O-]/C=C(/F)C#CC1=CC[N+]#C1 | 23.4 ± 2.1 | -9.2 ± 2.2 |


Start: C=CC(=N)S/C(O)=C(\Cl)CO

| product | barrier (kcal/mol) | reaction energy (kcal/mol) |
|---|---|---|
| C=CC(=N)SC(=O)C(=C)Cl.O | 32.8 ± 0.8 | 3.3 ± 0.8 |
| C=CC#N.OCC(Cl)C(O)=S | 33.2 ± 0.8 | -2.5 ± 0.8 |
| C=CC(=[NH2+])S/C([O-])=C(\Cl)CO | 33.6 ± 0.8 | 7.3 ± 0.8 |
| N=C=CCC(Cl)(CO)C(O)=S | 37.7 ± 0.8 | -2.4 ± 0.8 |
| N=C1CCC(Cl)(CO)C(=O)S1 | 45.4 ± 0.8 | -32.4 ± 0.8 |
| C=CC#N.OC/C(Cl)=C(\O)S | 55.7 ± 0.8 | 13.6 ± 0.8 |
| C=C=C=N.OCC(Cl)C(O)=S | 63.8 ± 0.8 | 37.2 ± 0.8 |